Easiest reactions found, calculated (gas phase, electronic energies; reactants and products apart; closed-shell steps only)

reaction, barrier, reaction energy (kcal/mol)
CC[C@]1(CSC)[C@@H](C)CN1O>>CC[C@@]1(CSC)N=C[C@@H]1C.O  61.5 ± 0.8  -21.7 ± 0.8
C=C(CF)CC(C)O>>C=C(C)CF.C=CO  61.7 ± 0.6  23.0 ± 0.6
C=C(CF)CC(C)O>>C=C(/C=C\C)CF.O  70.2 ± 0.6  14.2 ± 0.6
C=C(CF)CC(C)O>>C=C(/C=C/C)CF.O  70.3 ± 0.6  10.6 ± 0.6
C=C(CF)CC(C)O>>C[C@H]1C[C@H](CF)CO1  77.1 ± 0.6  -8.4 ± 0.6
C=C(CF)CC(C)O>>C[C@H](O)C[C@@H]1C[C@@H]1F  84.8 ± 0.6  8.8 ± 0.6
C=C(CF)CC(C)O>>C.C=C(CF)CC=O  90.1 ± 0.6  12.5 ± 0.6
C=C(CF)CC(C)O>>O[C@H]1CC[C@@H](CF)C1  107.2 ± 0.6  -15.1 ± 0.6
NC1=CSCC(CBr)=C1O>>C=C(CBr)/C(O)=C(/N)C=S  28.5 ± 0.7  14.6 ± 0.7
NC1=CSCC(CBr)=C1O>>NC1=C(O)C(CBr)=CSC1  51.2 ± 0.7  1.2 ± 0.7
NC1=CSCC(CBr)=C1O>>N=C1CSCC(CBr)=C1O  67.7 ± 0.7  -4.0 ± 0.7
NC1=CSCC(CBr)=C1O>>NC1=C(O)/C(=C/Br)CSC1  68.4 ± 0.7  4.6 ± 0.7
NC1=CSCC(CBr)=C1O>>NC1=C(O)[C@H](CBr)[C@@H]2S[C@H]12  77.3 ± 0.7  4.2 ± 0.7
NC1=CSCC(CBr)=C1O>>[NH2+]=C1CSCC(CBr)=C1[O-]  78.6 ± 0.7  13.1 ± 0.7
CNCC1=NC1>>C=NC.CC#N  47.0 ± 0.4  -23.1 ± 0.4
CNCC1=NC1>>CNCCC#N  50.0 ± 2.0  -41.3 ± 0.4
C/C(F)=N/C(C=O)=C\O>>C/C(F)=[NH+]/C(C=O)=C\[O-]  18.1 ± 0.6  13.9 ± 0.6
C/C(F)=N/C(C=O)=C\O>>CC#[N+]/C(C=O)=C\[O-].F  22.3 ± 0.6  30.5 ± 0.6
C/C(F)=N/C(C=O)=C\O>>CC(F)N=C(C=O)C=O  52.3 ± 0.6  12.7 ± 0.6
C/C(F)=N/C(C=O)=C\O>>C=C=N/C(C=O)=C\O.F  65.3 ± 0.6  29.8 ± 0.6
C/C(F)=N/C(C=O)=C\O>>C[C@]1(F)N=C(C=O)[C@@H]1O  70.2 ± 0.7  20.2 ± 0.6
C[C@H]1C[C@@H]1C(O)O>>C[C@H]1C[C@@H]1C=O.O  44.4 ± 0.3  8.0 ± 0.3
C[C@H]1C[C@@H]1C(O)O>>CC/C=C/C(O)O  73.1 ± 2.0  -4.2 ± 0.3
C[C@H]1C[C@@H]1C(O)O>>CC1C/C1=C\O.O  76.6 ± 0.3  29.1 ± 0.3
C[C@H]1C[C@@H]1C(O)O>>CC(C)C=C(O)O  84.6 ± 2.0  -7.3 ± 0.3
BrC1ONCS1.N=CC(F)(Cl)Br>>N[C@H](N1CS[C@@H](Br)O1)[C@](F)(Cl)Br  44.4 ± 0.8  -20.2 ± 0.8
CC(C)=C(O)/C(O)=C\O>>CC(C)/C(O)=C(/O)C=O  22.8 ± 0.4  -19.3 ± 0.4
CC(C)=C(O)/C(O)=C\O>>CC(C)=C=C(O)C=O.O  44.6 ± 0.4  17.9 ± 0.4
CC(C)=C(O)/C(O)=C\O>>CC(C)C(=O)/C(O)=C\O  58.0 ± 0.4  -16.4 ± 0.4